[1,5] hydrogen shift: 15 computed examples (gas phase, no zero-point energy; closed-shell steps only; from a machine-learned potential)

(barrier, reaction energy; kcal/mol)
CC/C(O)=N/C=O → CCC(=O)/N=C\O: 3.2 ± 0.5, -0.7 ± 0.5
C/C=C/C#CCF → CCC=C=C=CF: 71.1 ± 0.5, 10.7 ± 0.5
[SiH3]Cc1ccco1 → [SiH3]/C=C1/C=CCO1: 87.8 ± 0.5, 11.4 ± 0.5
N=C=NC(O)=C=N → N#C/C(O)=N\C=N: 30.2 ± 0.5, -33.9 ± 0.5
NC1=CCCC=N1 → NC1=NC=CCC1: 40.2 ± 0.5, -8.3 ± 0.5
[SiH3][SiH2]Cc1ccccc1 → [SiH3][SiH2]C=C1C=CCC=C1: 98.7 ± 0.7, 27.4 ± 0.6
ClC[SiH2]Cc1ccc(Cl)cc1 → ClC[SiH2]CC1=C=CC(Cl)=CC1: 108.9 ± 0.8, 76.1 ± 0.8
ClC[SiH2]Cc1ccc(Cl)cc1 → ClC[SiH2]C=C1C=CC(Cl)C=C1: 100.4 ± 0.8, 28.6 ± 0.8
C#CC1=C(S)OCN(C)C1C → C=C=C1C(=S)OCN(C)C1C: 30.3 ± 0.8, -4.5 ± 0.8
C=C/C=C(/C)CNN → C/C=C\C(C)=C/NN: 42.7 ± 0.6, -2.5 ± 0.6
C/C(=N\CN)C(C)C=N → C=C([N-]C[NH3+])C(C)C=N: 44.7 ± 0.6, 43.2 ± 0.7
CC1=C(/N=C(/N)S)N1 → CC1=NC/1=N\C(N)S: 50.8 ± 0.6, -9.5 ± 0.6
C=NC1=CC([SiH2]C)=CC1 → C=NC1C=CC([SiH2]C)=C1: 32.0 ± 0.6, 7.3 ± 0.6
CCC1=NC(N=S)=CC1O → CCC1N=C(N=S)C=C1O: 28.3 ± 2.1, -6.5 ± 2.1
C=C(/C=N/C)C(Cl)CSN → C=N/C=C(\C)C(Cl)CSN: 73.5 ± 0.7, -2.8 ± 0.7